Calculated reactions (gas phase, electronic energies; from a machine-learned potential, ±0.6 kcal/mol)

**C=CC(C)(C=O)SC**
* C/C=C(\C)C=O.C=S, Ea = 43.0 kcal/mol
* C=C/C(C)=C\O.C=S, Ea = 43.2 kcal/mol
* CS/C(C)=C\CC=O, Ea = 63.8 kcal/mol  ([1,3] shift of a group)

**C1=C2CN(CC1)CN2**
* C=CC(=C)NCN=C, Ea = 30.0 kcal/mol
* C=CN1CNC(=C)C1, Ea = 64.5 kcal/mol
* [C-]1=C2CN(CC1)C[NH2+]2, Ea = 65.7 kcal/mol  (hydrogen shift)